Lowest calculated barriers found (gas phase, electronic energies; reactants and products apart; ±0.7 kcal/mol)

Reactions of OC[SiH2]Cl.c1cc[nH]c1

| product | barrier (kcal/mol) | reaction energy (kcal/mol) | kind |
|---|---|---|---|
| OC[Si@@H](Cl)[C@H]1C=CCN1 | 36.1 | -0.9 | addition |
| Cl.OC[SiH2]c1ccc[nH]1 | 40.3 | 18.6 |  |
| Cl[SiH2]COC1CC=CN1 | 47.7 | -0.9 | addition |

Reactions of O=C(O)C[SiH2]Cl.c1cc[nH]c1

| product | barrier (kcal/mol) | reaction energy (kcal/mol) | kind |
|---|---|---|---|
| O=C(C[SiH2]Cl)OC1CC=CN1 | 28.4 | 4.6 | addition |
| O=C(C[SiH2]Cl)OC1C=CNC1 | 35.9 | 8.0 | addition |
| O=C(O)C[Si@@H](Cl)[C@H]1C=CCN1 | 36.9 | -1.6 | addition |
| O=C(O)C[Si@@H](Cl)[C@@H]1CC=CN1 | 47.9 | -8.5 | addition |

Reactions of Cl[SiH2]C1CC1.c1cc[nH]c1

| product | barrier (kcal/mol) | reaction energy (kcal/mol) | kind |
|---|---|---|---|
| Cl[Si@@H](C1CC1)[C@H]1C=CCN1 | 36.1 | -1.0 | addition |
| Cl[Si@@H](C1CC1)[C@@H]1C=CCN1 | 38.8 | -1.0 | addition |
| Cl[SiH](C1CC1)n1cccc1.[H][H] | 50.1 | -11.9 |  |
| Cl[SiH2][C@@H]1C[C@@H]1[C@H]1C=CCN1 | 72.8 | 3.5 | addition |

Reactions of Cl[SiH2]c1ccncc1.c1cc[nH]c1

| product | barrier (kcal/mol) | reaction energy (kcal/mol) | kind |
|---|---|---|---|
| Cl[Si@@H](c1ccncc1)[C@@H]1C=CCN1 | 35.3 | -2.2 | addition |
| Cl[SiH2]C1=C[C@@H]2N=C[C@H]1[C@@H]1C=CN[C@@H]12 | 36.7 | 12.7 | [4+2] cycloaddition |
| Cl[SiH2]C1=C[C@@H]2N=C[C@H]1[C@H]1C=CN[C@H]12 | 37.8 | 12.8 | [4+2] cycloaddition |
| Cl[SiH2]C1=C[C@@H]2N=C[C@H]1[C@H]1NC=C[C@H]12 | 39.0 | 12.9 | [4+2] cycloaddition |
| Cl[SiH2]C1=CC(c2cc[nH]c2)N=CC1 | 52.8 | 6.2 | addition |
| Cl[SiH2]C12C=CN(C=C1)[C@@H]1NC=C[C@@H]12 | 53.6 | 35.5 | [4+2] cycloaddition |
| Cl[SiH2]C1=CCN=CC1c1cc[nH]c1 | 54.9 | 4.8 | addition |

Reactions of [SiH3]Cl.c1cc[nH]c1

| product | barrier (kcal/mol) | reaction energy (kcal/mol) | kind |
|---|---|---|---|
| Cl.[SiH3]n1cccc1 | 29.4 | 11.1 |  |
| Cl[SiH2]C1C=CCN1 | 38.0 | -0.2 | addition |
| [SiH3][C@@H]1NC=C[C@@H]1Cl | 43.1 | 31.2 |  |
| Cl.[SiH3]c1cc[nH]c1 | 43.9 | 20.4 |  |
| Cl[SiH2]n1cccc1.[H][H] | 50.1 | -9.9 |  |

Reactions of FC(F)[SiH2]Cl.c1cc[nH]c1

| product | barrier (kcal/mol) | reaction energy (kcal/mol) | kind |
|---|---|---|---|
| FC(F)[Si@@H](Cl)[C@@H]1C=CCN1 | 32.2 | -1.3 | addition |
| FC(F)[SiH](Cl)n1cccc1.[H][H] | 49.8 | -9.7 |  |
| FC(F)[C@@H]1C=C[C@H]([SiH2]Cl)N1 | 54.9 | -6.5 |  |